Computed reactions, easiest found (electronic energies, gas phase; relative to separate molecules; products in contact; ±2 kcal/mol)

N#CC(Br)OCl.O=C1S[C@H]2C[C@@H]12
- N#CC([O-])Br.O=C1C2CC2[S+]1Cl: barrier 33.3 kcal/mol, reaction energy 29.5 kcal/mol